[1,2] hydrogen shift, calculated (electronic energies, gas phase; closed-shell steps only; from a machine-learned potential)

barrier, reaction energy in kcal/mol
OCOO>>[O-][OH+]CO  51.0 ± 0.2  39.6 ± 0.2
BC1=NCC(C)C1=O>>BC1=C([O-])C(C)C=[NH+]1  53.2 ± 0.6  -1.2 ± 0.6
Cl[Si@@H]1[C@@H]2CN21>>Cl[SiH]1[C-]2C[NH+]21  56.9 ± 0.3  34.3 ± 0.3
OC#CC=C=NCSS>>[O-]C=C=CC#[N+]CSS  57.4 ± 0.6  10.1 ± 0.6
C=NOCC(F)N=C=O>>[CH]NOCC(F)N=C=O  80.9 ± 0.6  43.1 ± 0.6
O=C=C=C1N=CC2(CNC2)O1>>O=C=C=C1N[C]C2(CNC2)O1  82.5 ± 0.8  29.7 ± 0.8